Isomers, calculated energies in kcal/mol (electronic energies, gas phase; best shapes found; ±0.6 kcal/mol)

FCC1CCC=CO1 < C=C1CCC(CF)O1 < C#CCCC(O)CF
0.0, 0.7, 26.0